Calculated reactions (gas phase, electronic energies; reactants and products apart; closed-shell steps only; from a machine-learned potential)

CC1CC(=O)/C(=[CH:1]\C[SH:2])O1>>CC1CC(=O)C([CH2:1]C[S-:2])=[O+]1
broken S2-H3; formed C1-H3
barrier 47.2 ± 2.1 kcal/mol; ΔE = 37.1 ± 2.1 kcal/mol

* * *

O=C(CNS)[C:1]1([OH:2])C[NH:3]1>>O=C(CNS)[C:1](C[NH2:3])=[O:2]
broken C1-N3, O2-H4; formed N3-H4
barrier 42.9 ± 0.6 kcal/mol; ΔE = -14.6 ± 0.6 kcal/mol

OC1(C(=[O:1])[CH2:2]N[SH:3])CN1>>OC1(/C([OH:1])=[CH:2]/N[SH:3])CN1
broken C2-H4, S3-H5; formed O1-H5, S3-H4
barrier 60.0 ± 0.7 kcal/mol; ΔE = 7.0 ± 0.6 kcal/mol

OC1([C:2](CNS)=[O:1])C[NH:3]1>>O[C@@]12C[N:3]1[C@:2]2(CNS)[OH:1]
broken N3-H4; formed O1-H4, C2-N3
barrier 60.1 ± 0.7 kcal/mol; ΔE = 30.8 ± 0.6 kcal/mol

O[C:2]1(C(CNS)=[O:1])[CH2:3][NH:4]1>>O/[C:2](=C(\CNS)[OH:1])[CH:3]=[NH:4]
broken C2-N4, C3-H5; formed O1-H5
barrier 62.5 ± 2.1 kcal/mol; ΔE = -4.8 ± 0.6 kcal/mol

O=C(CNS)[C:1]1([OH:2])C[NH:3]1>>O=C(CNS)[C:1]1=[N:3]C1.[OH2:2]
broken C1-O2, N3-H4; formed O2-H4
barrier 67.1 ± 0.7 kcal/mol; ΔE = 28.6 ± 0.6 kcal/mol

* * *

C1=CCC([SH:3])C1.C1CN[C:2](=[O:1])N1>>C1=CCC([S:3][C:2]2([OH:1])NCCN2)C1
broken S3-H4; formed O1-H4, C2-S3
barrier 29.0 ± 0.8 kcal/mol; ΔE = 12.9 ± 0.8 kcal/mol

C1=CCC([SH:3])C1.O=[C:1]1NCC[NH:2]1>>O=[C:1](NCC[NH2:2])[S:3]C1CC=CC1
broken C1-N2, S3-H4; formed C1-S3, N2-H4
barrier 36.8 ± 0.8 kcal/mol; ΔE = -4.2 ± 0.8 kcal/mol

O=C1NCC[NH:1]1.SC1C[CH:2]=[CH:3]C1>>O=C1NCC[N:1]1[C@H:2]1C[C@H](S)C[CH2:3]1
broken N1-H4; formed N1-C2, H4-C3
barrier 61.9 ± 0.8 kcal/mol; ΔE = -20.7 ± 0.8 kcal/mol

C1=CCC([SH:3])C1.O=[C:1]1NCC[NH:2]1>>O=[CH:1]NCC[NH:2][S:3]C1CC=CC1
broken C1-N2, S3-H4; formed C1-H4, N2-S3
barrier 94.1 ± 0.9 kcal/mol; ΔE = 12.6 ± 0.8 kcal/mol

C1NC(=[O:1])[NH:2][CH2:3]1.SC1C[CH:4]=[CH:5]C1>>S[C@H]1C[C@H:4]2[CH2:3]CNC(=[NH:2])[O:1][C@H:5]2C1
broken N2-C3; formed O1-C5, C3-C4
barrier 100.2 ± 0.9 kcal/mol; ΔE = -3.5 ± 0.8 kcal/mol

* * *

CCCCC(=[O:1])[CH:2](C)[CH2:3][NH2:4]>>CCCC/C([OH:1])=[CH:2]\C.[CH2:3]=[NH:4]
broken C2-C3, N4-H5; formed O1-H5
barrier 47.5 ± 0.7 kcal/mol; ΔE = 34.9 ± 0.7 kcal/mol

CCCCC(=O)[CH:1](C)[CH2:2][NH2:3]>>CCCCC(=O)[CH2:1]C.[CH2:2]=[NH:3]
broken C1-C2, N3-H4; formed C1-H4
barrier 100.9 ± 0.7 kcal/mol; ΔE = 22.2 ± 0.7 kcal/mol

* * *

C[C@@]12CNC=C1[C@:1](C)([SH:2])[CH2:3]O2>>CC1(O[CH3:3])CNC=C1[C:1](C)=[S:2]
broken C1-C3, S2-H4; formed C3-H4
barrier 69.6 ± 0.8 kcal/mol; ΔE = 0.7 ± 0.8 kcal/mol

C[C@@]1(S)CO[C@:1]2([CH3:2])C[NH:3]C=C12>>CC1(S)CO[C:1]2=C1C=[N:3]C2.[CH4:2]
broken C1-C2, N3-H4; formed C2-H4
barrier 73.4 ± 0.8 kcal/mol; ΔE = 10.8 ± 0.8 kcal/mol

* * *

NC1=N[C:1]2=NC[CH:2]([CH2:3]2)[O:4]1>>NC(N=[C:1]=NC[CH:2]=[CH2:3])=[O:4]
broken C1-C3, C2-O4
barrier 27.5 ± 0.6 kcal/mol; ΔE = -34.1 ± 0.6 kcal/mol

C1N=C2CC1[O:3][C:2]([NH2:1])=N2>>C1N=C(N=[C:2]=[NH:1])CC1[OH:3]
broken N1-H4, C2-O3; formed O3-H4
barrier 54.5 ± 0.6 kcal/mol; ΔE = -28.4 ± 0.6 kcal/mol

C1N=C2CC1OC([NH2:1])=[N:2]2>>C1N=C2CC1OC(=[NH:1])[NH:2]2
broken N1-H3; formed N2-H3
barrier 55.8 ± 0.6 kcal/mol; ΔE = 6.3 ± 0.6 kcal/mol

N[C:1]1=NC2=N[CH2:2]C(C2)O1>>N[C@H:1]1N=C2C[C@@H](O1)[CH:2]=N2
broken C2-H3; formed C1-H3
barrier 63.2 ± 0.7 kcal/mol; ΔE = 22.9 ± 0.6 kcal/mol

NC1=NC2=[N:1]CC(O1)[CH2:2]2>>NC1=NC2=[CH:2]C(C[NH:1]2)O1
broken C2-H3; formed N1-H3
barrier 73.9 ± 0.7 kcal/mol; ΔE = 23.9 ± 0.6 kcal/mol

* * *

C=C1C[C@@:1]([C@H](N)CC)([NH2:2])[S:3]S1>>C=C(C[C:1](C(N)CC)=[NH:2])S[SH:3]
broken C1-S3, N2-H4; formed S3-H4
barrier 41.2 ± 0.8 kcal/mol; ΔE = 12.2 ± 0.8 kcal/mol

CC[C@@H](N)[C@@]1([NH2:2])CC(=[CH2:1])[S:4][S:3]1>>CC[C@@H](N)[C@]1([S-:3])CC(=[S:4])[CH2:1][NH2+:2]1
broken S3-S4; formed C1-N2
barrier 46.1 ± 0.8 kcal/mol; ΔE = 19.7 ± 0.8 kcal/mol

CC[C@@H](N)[C@:3]1([NH2:4])SSC(=[CH2:1])[CH2:2]1>>CCC(N)[C:3](SSC([CH3:1])=[CH2:2])=[NH:4]
broken C2-C3, N4-H5; formed C1-H5
barrier 59.5 ± 0.8 kcal/mol; ΔE = 5.3 ± 0.8 kcal/mol

C=C1C[C@:1]([NH2:2])([C@H:3](N)CC)SS1>>C=C1C/[C:1](=[C:3](\N)CC)SS1.[NH3:2]
broken C1-N2, C3-H4; formed N2-H4
barrier 79.7 ± 0.8 kcal/mol; ΔE = 12.6 ± 0.8 kcal/mol

* * *

C[C:1]1([O:2]C(Cl)=[O:3])C[CH:4]=N1>>C[C:1]1=N[CH:4]([O:3]C(Cl)=[O:2])C1
broken C1-O2; formed O3-C4
barrier 30.7 ± 0.6 kcal/mol; ΔE = -2.8 ± 0.6 kcal/mol

C[C:1]1(OC(=O)Cl)N=C[CH2:2]1>>C/[C:1](=N\C=[CH2:2])OC(=O)Cl
broken C1-C2
barrier 32.9 ± 0.6 kcal/mol; ΔE = -4.8 ± 0.6 kcal/mol

ClC([O:3][C:2]1([CH3:1])CC=N1)=[O:4]>>C1=N[C:2](=[CH2:1])C1.ClC(=[O:3])[OH:4]
broken C1-H5, C2-O3; formed O4-H5
barrier 46.2 ± 0.6 kcal/mol; ΔE = 21.0 ± 0.6 kcal/mol